Lowest calculated barriers found (electronic energies, gas phase; reactants and products apart)

From C=C([C@H]1C(=C)[C@H]1O)[C@@H](C)P
- C=C(C=O)/C=C(\C)C(C)P: ΔE -142 ± 3 kJ/mol, activation energy 83 ± 3 kJ/mol
- C=C(C=O)/C=C(/C)C(C)P: ΔE -137 ± 3 kJ/mol, activation energy 148 ± 3 kJ/mol
- C#C[C@@H](O)/C=C(\C)[C@@H](C)P: ΔE -9 ± 3 kJ/mol, activation energy 204 ± 3 kJ/mol
- C#CC(C)P.CC1=CC1O: ΔE 186 ± 3 kJ/mol, activation energy 326 ± 3 kJ/mol

From CC1(O)OCN(N)CO1
- C=NN.C=O.CC(=O)O: ΔE 99 ± 3 kJ/mol, activation energy 167 ± 3 kJ/mol
- CC(=O)OCN(N)CO: ΔE -25 ± 3 kJ/mol, activation energy 192 ± 3 kJ/mol
- C=C1OCN(N)CO1.O: ΔE 138 ± 3 kJ/mol, activation energy 281 ± 3 kJ/mol  (loss of water)
- C=C(O)OCN(N)CO: ΔE 90 ± 3 kJ/mol, activation energy 299 ± 3 kJ/mol
- C.NN1COC(=O)OC1: ΔE 14 ± 3 kJ/mol, activation energy 374 ± 3 kJ/mol  (loss of methane)

From C=C(O)C(NC)C(=O)Br
- Br.C=C(O)C(=C=O)NC: ΔE 131 ± 3 kJ/mol, activation energy 174 ± 3 kJ/mol  (loss of hydrogen bromide)
- Br.C=C(O)C1C(=O)N1C: ΔE 157 ± 3 kJ/mol, activation energy 211 ± 3 kJ/mol  (loss of hydrogen bromide)
- C/C(O)=C/C(=O)Br.C=N: ΔE 16 ± 3 kJ/mol, activation energy 237 ± 3 kJ/mol
- CN[C@H]1C(=O)C[C@]1(O)Br: ΔE 29 ± 3 kJ/mol, activation energy 240 ± 3 kJ/mol
- C=C1O[C@](O)(Br)[C@H]1NC: ΔE 82 ± 3 kJ/mol, activation energy 257 ± 3 kJ/mol
- C=C(O)/C(NC)=C(\O)Br: ΔE 57 ± 3 kJ/mol, activation energy 324 ± 3 kJ/mol  ([1,3] hydrogen shift)

From C=C/C(F)=C(/O)C(=C)N
- NC1=C(O)C(F)=CCC1: ΔE -80 ± 3 kJ/mol, activation energy 119 ± 3 kJ/mol  (ring closure (ring of 6))
- CC1CC(=N)C(O)=C1F: ΔE -88 ± 3 kJ/mol, activation energy 252 ± 3 kJ/mol

From B1CCC12CN2.C[C@]12CO[C@H]1S2
- CC12C[NH+]=C3CC[BH-]3SC1OC2: ΔE -304 ± 4 kJ/mol, activation energy 142 ± 9 kJ/mol

From CCN1OCCC=C1CN
- C=C.NCC1=NOCCC1: ΔE 54 ± 3 kJ/mol, activation energy 229 ± 3 kJ/mol  (loss of ethylene)
- C/C=N/C(=C\CCO)CN: ΔE -111 ± 3 kJ/mol, activation energy 254 ± 3 kJ/mol
- CCN1OCCCC12CN2: ΔE 43 ± 3 kJ/mol, activation energy 270 ± 3 kJ/mol